Computed reactions, easiest found (gas phase, electronic energies; reactants and products apart)

reaction, reaction energy, barrier (eV)
BO.CC(=O)c1cccs1>>CC(OBO)c1cccs1  -2.00 ± 0.03  0.58 ± 0.03
BO.CC(=O)c1cccs1>>CC(=O)C1(BO)CC=CS1  -0.46 ± 0.03  1.29 ± 0.03
BO.CC(=O)c1cccs1>>CC(=O)[C@H]1C=C[C@H](BO)S1  -0.43 ± 0.03  1.95 ± 0.03
BO.CC(=O)c1cccs1>>C/C(OBO)=C1\CC=CS1  -1.30 ± 0.03  2.29 ± 0.03
BO.CC(=O)c1cccs1>>BOC1(C(C)=O)CC=CS1  0.48 ± 0.03  2.52 ± 0.03
BO.CC=O>>CCOBO  -2.33 ± 0.02  0.52 ± 0.02
BO.CC=O>>BOC(C)O  -0.46 ± 0.02  0.82 ± 0.02
BO.CC=O>>O=CCBO.[H][H]  0.09 ± 0.02  1.95 ± 0.02
BO.CC=O>>C=O.CBO  -0.18 ± 0.02  2.14 ± 0.02
BO.CC=O>>O=CC[BH2-][OH2+]  0.39 ± 0.02  2.26 ± 0.02
BO.CC(=O)Cl>>CC(=O)[OH+][BH2-]Cl  -0.18 ± 0.02  0.70 ± 0.02
BO.CC(=O)Cl>>CC(Cl)OBO  -1.92 ± 0.02  0.77 ± 0.02
BO.CC(=O)Cl>>CC=O.OBCl  -1.12 ± 0.02  0.88 ± 0.02
BO.CC(=O)Cl>>BOC(C)=O.Cl  -0.06 ± 0.02  1.20 ± 0.02
BO.CC(=O)Cl>>O=C(Cl)CBO.[H][H]  0.07 ± 0.02  1.87 ± 0.02
BO.CC(=O)Cl>>BOC(C)(O)Cl  -0.07 ± 0.02  1.89 ± 0.02
BO.CCC=O>>CCCOBO  -2.32 ± 0.02  0.48 ± 0.02
BO.CCC=O>>BOC(O)CC  -0.45 ± 0.02  0.68 ± 0.02
BO.CCC=O>>CC(BO)C=O.[H][H]  0.02 ± 0.02  1.89 ± 0.02
BO.CCC=O>>O=CCCBO.[H][H]  0.07 ± 0.02  2.00 ± 0.02
BO.CC(=O)CCC=O>>CC(=O)CCCOBO  -2.22 ± 0.03  0.59 ± 0.03
BO.CC(=O)CCC=O>>CC(=O)CCC(O)BO  -0.82 ± 0.03  2.78 ± 0.09
BO.CC(=O)[SiH3]>>CC([SiH3])OBO  -2.34 ± 0.02  0.56 ± 0.02
BO.CC(=O)[SiH3]>>CC1([SiH3])O[BH2-][OH+]1  0.37 ± 0.02  0.77 ± 0.02
BO.CC(=O)[SiH3]>>BOC(C)(O)[SiH3]  -0.33 ± 0.02  1.56 ± 0.02
BO.CC(=O)[SiH3]>>O=C([SiH3])CBO.[H][H]  -0.06 ± 0.02  1.85 ± 0.02